Calculated reactions, lowest barriers found (gas phase, electronic energies; products apart)

reaction, barrier, reaction energy (kcal/mol)
ON=C=CC1=CC(O)S1>>O/C=C/C(=S)C=C=NO  14.4 ± 0.6  -8.8 ± 0.6
ON=C=CC1=CC(O)S1>>O=CCC(=S)C=C=NO  49.5 ± 0.7  -10.2 ± 0.6
BOC(S)=C1CSC1>>[BH3-]OC(=[SH+])C1=CSC1  40.5 ± 0.6  26.3 ± 0.6
BOC(S)=C1CSC1>>BOC(=S)C(=C)CS  44.1 ± 2.1  -9.9 ± 0.6
BOC(S)=C1CSC1>>BO.S=C=C1CSC1  46.6 ± 0.6  16.1 ± 0.6
BOC(S)=C1CSC1>>BOC(=S)C1CSC1  51.8 ± 0.6  -7.9 ± 0.6